Easiest reactions found, calculated (electronic energies, gas phase; reactants and products apart; closed-shell steps only; ±0.03 eV)

**C=C[C@@]1(C)C[C@H](C)[C@@]1(C)S**
- C/C=C(\C)CC(C)C(C)=S: reaction energy -0.36 eV   barrier 1.40 eV
- C=C[C@@H](C)C[C@H](C)C(C)=S: reaction energy -0.17 eV   barrier 2.60 eV

**CCC(Br)B(O)O**
- Br.C/C=C/B(O)O: reaction energy 0.95 eV   barrier 2.18 eV
- Br.C/C=C\B(O)O: reaction energy 0.96 eV   barrier 2.18 eV
- Br.OB(O)C1CC1: reaction energy 1.21 eV   barrier 2.58 eV
- CC(CBr)B(O)O: reaction energy 0.10 eV   barrier 2.64 eV

**FOC1(F)CCCN1F**
- F.FOC1(F)CCC=N1: reaction energy -1.72 eV   barrier 2.04 eV
- FO[C@@]1(F)CC[C@@H](F)N1: reaction energy -2.43 eV   barrier 2.54 eV
- FCN1CCC1(F)OF: reaction energy -1.15 eV   barrier 3.39 eV

**CC(NP(C)O)SN(C)C=O**
- C/N=C/O.CC(=S)NP(C)O: reaction energy 0.39 eV   barrier 2.29 eV
- C/P=N/C(C)SN(C)C=O.O: reaction energy 1.71 eV   barrier 2.56 eV
- CNSC(C)NP(C)OC=O: reaction energy 0.41 eV   barrier 3.58 eV

**C=C1NC(OC(=O)C#CN)O1**
- C=C=O.N=COC(=O)C#CN: reaction energy 0.16 eV   barrier 1.71 eV
- C=C=N.NC#CC(=O)OC=O: reaction energy 0.58 eV   barrier 2.01 eV
- NC#CC(=O)CC(=O)NC=O: reaction energy -1.73 eV   barrier 2.42 eV
- C=C1NC(OC(=O)C=C=N)O1: reaction energy -0.72 eV   barrier 3.31 eV

**C=C[C@@H](CC(=O)O)C[C@@H](C#CC)C=C**
- C=CC1=C=C(C)C(O)(O)CC(C=C)C1: reaction energy 0.62 eV   barrier 2.62 eV
- C=C[C@@H](CC(=O)O)C[C@@]1(C=C)C=C1C: reaction energy 0.70 eV   barrier 3.21 eV

**NC(S)(OC[SiH3])C(=O)O**
- [NH3+]C([S-])(OC[SiH3])C(=O)O: reaction energy 0.63 eV   barrier 1.43 eV
- NC(=S)C(=O)O.OC[SiH3]: reaction energy 0.26 eV   barrier 1.64 eV
- N=C(OC[SiH3])C(=O)O.S: reaction energy 0.34 eV   barrier 1.75 eV
- NC1(OC[SiH3])SC1(O)O: reaction energy 0.85 eV   barrier 1.80 eV
- N[C@@]1(S)OC[SiH2]O[C@@H]1O: reaction energy -0.99 eV   barrier 2.03 eV
- NC1(OC[SiH3])SC1=O.O: reaction energy 1.41 eV   barrier 2.17 eV
- N=C(S)C(=O)O.OC[SiH3]: reaction energy 0.63 eV   barrier 2.46 eV

**OC1OCNP1.S=CCC1CP1**
- OC1OCN[PH]12SC2CC1CP1: reaction energy -0.40 eV   barrier 0.34 eV